Isomers, calculated energies in kcal/mol (gas phase, no zero-point energy; best shapes found; ±0.4 kcal/mol)

| isomer | energy |
|---|---|
| C[C@]1(O)CCC[C@H]1C=O | 0.0 |
| CC1(COC=O)CCC1 | 10.6 |
| C[C@]12CC[C@H]1[C@H](O)OC2 | 12.7 |
| C[C@]12CC[C@H]1[C@@H](O)OC2 | 15.5 |
| C[C@]1(CO)CC[C@H]1C=O | 21.3 |
| C/C(=C/O)CC/C=C/O | 23.3 |
| CC1(CO)CC/C1=C/O | 27.2 |
| C=C(CO)CC/C=C/O | 29.1 |